Calculated relative energies of isomers, kcal/mol (gas phase, electronic energies; best shapes found; ±0.4 kcal/mol)

| isomer | energy |
|---|---|
| CC(=O)CCCl | 0.0 |
| C/C(O)=C/CCl | 9.3 |
| C=CC(C)(O)Cl | 11.4 |